Isomers by computed energy, eV (gas phase, electronic energies; best shapes found; ±0.03 eV)

C/C(F)=C1/CSC(N)C1 < C/C(F)=C(\C=C\N)CS < C[C@H](F)[C@@]1(/C=C/N)CS1 ≈ C/C(F)=C(/CS)CC=N
0.00, 0.59, 0.63, 0.63

CC(=N)[C@@]1(C)S[C@@H](C)C=C1N < C[C@]12S[C@@]1(N)C=CC[C@@]2(C)N < CC(=N)C[C@H]1C=C(N)[C@H](C)S1 < C[C@@]1(N)C[C@H]2C=C(N)[C@]1(C)S2
0.00, 0.13, 0.14, 0.22